Isomers by computed energy, kJ/mol (electronic energies, gas phase; best shapes found; machine-learned potential)

isomer,energy
CC1CC(=N)N(O)C1,0
C=C(C)C/C(N)=N/O,10 ± 2
CC1(C)C/C(=N/O)N1,52 ± 2
C=C(C)/C=C(\N)NO,89 ± 2

isomer,energy
CN1C[C@H](F)N2C[C@@H]1O[C@H]2Cl,0
C=C(F)N1C[C@@H](NC)O[C@H]1Cl,3 ± 3
C=C(F)N(C)C(Cl)O/C=N/C,52 ± 3
C=C(F)N(C/C=N\C)C(O)Cl,65 ± 3

isomer,energy
CCC(=C=O)B(C)N,0
C=C=C(C)OB(C)N,27 ± 2
CCC#COB(C)N,51 ± 2
CB(N)OC=C1CC1,55 ± 2

isomer,energy
N[C@@H]1CN[C@H](N)C1=S,0
N=CC(=S)C(N)CN,29 ± 2
N[C@H]1NCC(=[NH2+])[C@H]1[S-],47 ± 2

isomer,energy
C/C(O)=N\Cl,0
C/C(Cl)=N\O,70 ± 1
C/C(Cl)=[NH+]\[O-],119 ± 1
CC(Cl)N=O,138 ± 1

isomer,energy
C[C@@]1(N)CC=N[C@@]1(C)F,0
CC(=N)CC/N=C(/C)F,34 ± 3
C/C=N\C(C)(F)C(C)=N,61 ± 3
CC(=N)C/C=N\C(C)F,72 ± 3

isomer,energy
O/N=C/Cc1ccc(Cl)cc1,0
[O-]/[NH+]=C/Cc1ccc(Cl)cc1,52 ± 3
O/N=C/[C@H]1[C@@H]2C=C(Cl)C=C[C@@H]21,146 ± 3
O=N[C@@H]1C[C@]12C=CC(Cl)=CC2,223 ± 3

isomer,energy
C[C@@H](C=O)[C@H]1SCCC1=O,0
CC(C=O)C1=C(O)CCS1,36 ± 3
C[C@H]1[C@H](O)OC2=CCS[C@@H]21,36 ± 3
C/C(=C/O)C1SCCC1=O,36 ± 3
C[C@@H](C=O)[C@H]1SCC=C1O,44 ± 3
CC(C=O)CSCC=C=O,103 ± 3
CC(C=O)C1[SH+]CC=C1[O-],238 ± 3

isomer,energy
CC(=O)NC/C(=N\O)C(C)C,0
CC(=O)O/N=C(\CN)C(C)C,42 ± 3
C/C(O)=N\C/C(=N\O)C(C)C,63 ± 3
CC(C)=C1CNC(C)(O)N1O,93 ± 3

isomer,energy
C=N/C=C/C(C)P=O,0
CC1C=C=NCOP1,76 ± 2
CC1C=[C-][NH+]2COP12,188 ± 3